Isomers, calculated energies in eV (gas phase, electronic energies; best shapes found; from a machine-learned potential, ±0.03 eV)

isomer,energy
CO[C@H]1CN=C(C)[C@@H](C=O)C1,0.00
COC/C=N/C(C)=C(\C)C=O,0.77
C=C(C=O)/C(C)=N\CCOC,0.98
COC1CN1/C(C)=C(\C)C=O,1.34
C=C1COC1(C)/N=C/COC,1.72

isomer,energy
CC(Cl)([BH2-]C=[NH2+])C=N,0.00
C[C@]1(C=N)[NH2+][C@H]1[BH2-]Cl,0.03
B[C@H](N)[C@@](C)(Cl)C=N,0.32